Easiest computed reactions found for CCBr, by partner (gas phase, electronic energies; reactants and products apart; closed-shell steps only)

| partner | products | barrier (kcal/mol) | reaction energy (kcal/mol) |
|---|---|---|---|
| formaldehyde oxide | C=O.CC[Br+][O-] | 15.2 ± 0.5 | -10.6 ± 0.4 |
| diazomethane | N#N.[CH2-][Br+]CC | 29.8 ± 0.4 | +17.2 ± 0.5 |
| phosphaethene | C=[PH](Br)CC | 38.6 ± 0.4 | -18.8 ± 0.3 |
| phosphoric acid | Br.CCOP(=O)(O)O | 46.4 ± 0.6 | +6.1 ± 0.6 |
| methyl azide | CC[N-]/[N+](Br)=N/C | 52.3 ± 0.6 | +24.7 ± 0.5 |
| hydroxylamine | Br.CCON | 52.4 ± 0.4 | +4.6 ± 0.4 |
| water | Br.CCO | 53.4 ± 0.3 | +9.5 ± 0.3 |
| boron trifluoride | CCF.FB(F)Br | 55.4 ± 0.5 | +26.0 ± 0.5 |
| 1-methoxybutadiene | C/C=C\[C@H](OC)[C@H](C)Br | 56.4 ± 2.1 | -19.2 ± 0.6 |
| silane | CC.[SiH3]Br | 67.0 ± 0.4 | -33.1 ± 0.3 |